Calculated barriers (electronic energies, gas phase)

CCC1(O)C=CPOC1
→ CC[C@]1(O)COP2C[C@@H]21: activation energy 2.15 ± 0.09 eV
→ CCC1=CC=POC1.O: activation energy 2.50 ± 0.03 eV
→ CCC1(O)CC=POC1: activation energy 2.64 ± 0.03 eV
→ C=C.OC1=CCPOC1: activation energy 2.69 ± 0.03 eV
→ CC.OC1=CC=POC1: activation energy 2.98 ± 0.03 eV
→ C/C=C1/C=CPOC1.O: activation energy 3.10 ± 0.03 eV
→ CCC(O)(C=O)CC=P: activation energy 3.44 ± 0.03 eV
→ CCC1=C=CPOC1.O: activation energy 3.52 ± 0.03 eV
→ CCC(=O)/C=C\POC: activation energy 4.57 ± 0.03 eV